Calculated reactions, lowest barriers found (gas phase, electronic energies; reactants and products apart; closed-shell steps only; from a machine-learned potential)

reactant: COC(Br)(CF)OC
product: Br.COC(=CF)OC
reaction energy: +29.3 ± 0.6 kcal/mol
barrier: 31.2 ± 0.6 kcal/mol

reactant: COC(Br)(CF)OC
product: COC(F)(CBr)OC
reaction energy: -8.8 ± 0.6 kcal/mol
barrier: 33.7 ± 0.6 kcal/mol

reactant: COC(Br)(CF)OC
product: COC.O=C(Br)CF
reaction energy: +9.8 ± 0.6 kcal/mol
barrier: 68.0 ± 0.6 kcal/mol

reactant: COC(Br)(CF)OC
product: COC(OC)C(F)Br
reaction energy: +5.9 ± 0.6 kcal/mol
barrier: 74.2 ± 0.6 kcal/mol

reactant: COC(Br)(CF)OC
product: CO.CO/C(Br)=C/F
reaction energy: +31.0 ± 0.6 kcal/mol
barrier: 83.6 ± 0.6 kcal/mol

reactant: CPCC1CO1.C[C@H]1C[C@@H]1C=O
product: C[C@H]1C[C@@H]1COP(C)C[C@@H]1CO1
reaction energy: -21.3 ± 0.8 kcal/mol
barrier: 57.1 ± 0.8 kcal/mol

reactant: C=C([SH+][BH-]1CCC1=O)C(O)O
product: [O+]#C[BH-]1CCC[C-](C(O)O)[SH+]1
reaction energy: +4.5 ± 0.8 kcal/mol
barrier: 54.1 ± 0.8 kcal/mol

reactant: C=C([SH+][BH-]1CCC1=O)C(O)O
product: C/C(=[S+]/[BH-]1CCC1=O)C(O)O
reaction energy: -14.8 ± 0.8 kcal/mol
barrier: 59.2 ± 0.8 kcal/mol

reactant: C=C([SH+][BH-]1CCC1=O)C(O)O
product: O=C1CCC2(C(O)O)C[BH-]1[SH+]2
reaction energy: -33.5 ± 0.8 kcal/mol
barrier: 68.0 ± 2.1 kcal/mol

reactant: C=C([SH+][BH-]1CCC1=O)C(O)O
product: CC1([SH+][BH-]2CCC2=O)OC1O
reaction energy: +11.2 ± 0.8 kcal/mol
barrier: 71.4 ± 0.8 kcal/mol

reactant: C=CSC(C)=C=C=CO
product: CC#C/C(=C\O)CC=S
reaction energy: -17.1 ± 0.6 kcal/mol
barrier: 22.9 ± 0.6 kcal/mol

reactant: C=CSC(C)=C=C=CO
product: C=C=S.CC#C/C=C\O
reaction energy: +7.5 ± 0.6 kcal/mol
barrier: 44.3 ± 0.6 kcal/mol

reactant: C=CSC(C)=C=C=CO
product: C=CSC(C)=C=CC=O
reaction energy: -17.6 ± 0.6 kcal/mol
barrier: 48.3 ± 0.7 kcal/mol

reactant: C=CSC(C)=C=C=CO
product: C=CC(O)C#CC(C)=S
reaction energy: -8.2 ± 0.6 kcal/mol
barrier: 58.0 ± 0.7 kcal/mol

reactant: C=CSC(C)=C=C=CO
product: C#C.CC(=S)C=C=CO
reaction energy: +29.6 ± 0.6 kcal/mol
barrier: 63.6 ± 0.6 kcal/mol

reactant: CC#CC(C[N+](=O)[O-])(OC)OC
product: C=[N+]([O-])OC(C)=C=C(OC)OC
reaction energy: +19.7 ± 0.8 kcal/mol
barrier: 44.6 ± 0.9 kcal/mol

reactant: CC#CC(C[N+](=O)[O-])(OC)OC
product: CC#CC(/C=[N+](/[O-])O)(OC)OC
reaction energy: +17.2 ± 0.8 kcal/mol
barrier: 67.0 ± 0.8 kcal/mol

reactant: CC#CC(C[N+](=O)[O-])(OC)OC
product: CC#CC(CON=O)(OC)OC
reaction energy: -0.1 ± 0.8 kcal/mol
barrier: 68.9 ± 0.9 kcal/mol

reactant: CC#CC(C[N+](=O)[O-])(OC)OC
product: C=[N+]([O-])OC.CC#CC(=O)OC
reaction energy: +8.6 ± 0.8 kcal/mol
barrier: 86.4 ± 0.8 kcal/mol

reactant: COC(N)/C=C(\C)C=O
product: C=O.CC(C=O)/C=C/N
reaction energy: +16.7 ± 0.6 kcal/mol
barrier: 45.9 ± 0.6 kcal/mol

reactant: COC(N)/C=C(\C)C=O
product: C/C(C=O)=C\C=N.CO
reaction energy: +13.9 ± 0.6 kcal/mol
barrier: 52.9 ± 0.6 kcal/mol

reactant: COC(N)/C=C(\C)C=O
product: CO[C@H](N)[C@H]1OC=C1C
reaction energy: +25.3 ± 0.6 kcal/mol
barrier: 54.5 ± 0.6 kcal/mol

reactant: COC(N)/C=C(\C)C=O
product: C=C(C=O)/C=C/OC.N
reaction energy: +17.0 ± 0.6 kcal/mol
barrier: 70.9 ± 2.1 kcal/mol

reactant: COC(N)/C=C(\C)C=O
product: CO[C@H]1N[C@@H]1[C@H](C)C=O
reaction energy: +17.7 ± 0.6 kcal/mol
barrier: 77.5 ± 0.7 kcal/mol

reactant: C/N=C/C(N)CSC
product: CN[C@H]1N[C@H]1CSC
reaction energy: +17.8 ± 0.6 kcal/mol
barrier: 57.2 ± 0.6 kcal/mol

reactant: C/N=C/C(N)CSC
product: C/N=[C-]/C([NH3+])CSC
reaction energy: +60.7 ± 0.6 kcal/mol
barrier: 63.0 ± 0.6 kcal/mol

reactant: C/N=C/C(N)CSC
product: CN/C=C(/N)CSC
reaction energy: +2.1 ± 0.6 kcal/mol
barrier: 66.3 ± 0.6 kcal/mol

reactant: C/N=C/C(N)CSC
product: C/N=C/C=C/SC.N
reaction energy: +11.0 ± 0.6 kcal/mol
barrier: 68.3 ± 0.6 kcal/mol

reactant: C/N=C/C(N)CSC
product: C=C(N)/C=N/C.CS
reaction energy: +12.4 ± 0.6 kcal/mol
barrier: 72.6 ± 0.6 kcal/mol

reactant: C/N=C/C(N)CSC
product: CSCC=N.[C-]#[N+]C.[H][H]
reaction energy: +51.8 ± 0.6 kcal/mol
barrier: 93.5 ± 0.6 kcal/mol

reactant: CCCCC1CNO1
product: C=N.CCCCC=O
reaction energy: -29.6 ± 0.6 kcal/mol
barrier: 38.2 ± 2.1 kcal/mol

reactant: CCCCC1CNO1
product: CCC/C=C/CNO
reaction energy: -9.1 ± 0.6 kcal/mol
barrier: 64.2 ± 0.6 kcal/mol